Loss of methanethiol, calculated barrier and reaction energy (gas phase, electronic energies; products apart; closed-shell steps only)

(barrier, reaction energy; kcal/mol)
CSN(O)/C=C\CO | CS.O=N/C=C\CO | 53 ± 1 | 14 ± 1
NC/N=C\C(N)CS | CS.N/C=N\C=C\N | 70 ± 2 | 7 ± 1
CSC(O)N=C(C)C | C=C(C)/N=C\O.CS | 48 ± 1 | 16 ± 1
[BH3-][S+](C)CS | CS.[BH3-][S+]=C | 72 ± 1 | 31 ± 1
CSC1(C)CC=C(C)C1 | CC1=CC=C(C)C1.CS | 67 ± 1 | 18 ± 1
CSC(O)N=C(C)C | CC(C)=NC=O.CS | 41 ± 1 | 9 ± 1